Calculated reactions and barriers (electronic energies, gas phase; relative to the pair in contact; products in contact; from a machine-learned potential, ±0.6 kcal/mol)

reactant: N#C[CH2:1]C([O-])=[NH:2].O[OH:3]
product: N#C/[CH:1]=C(\[O-])[NH2:2].O[OH:3]
bonds: broken C1–H4, H5–O3; formed N2–H5, H4–O3
barrier: 12.2 kcal/mol
reaction energy: 4.6 kcal/mol